Computed activation energies (electronic energies, gas phase; relative to separate molecules; from a machine-learned potential)

reaction, barrier (kcal/mol)
CC#CPO.Cl/C=C/CCl>>C=C=C(PO)C(Cl)CCCl  34.4 ± 0.7
CC#CPO.Cl/C=C/CCl>>C=CC(Cl)/C(PO)=C(/C)Cl  45.1 ± 2.1
O=C(C[O-])CCF>>O=C1CCOC1.[F-]  12.6 ± 0.5
O=C(C[O-])CCF>>[O-]/C(=C\CF)CO  14.2 ± 0.5
O=C(C[O-])CCF>>[CH2-]OC(=O)CCF  28.7 ± 0.5
O=C(C[O-])CCF>>[O-]/C(=C/O)CCF  43.0 ± 0.6
O=C(C[O-])CCF>>[O-]/C=C(/O)CCF  56.7 ± 2.1
O=C(C[O-])CCF>>C=C.O=C1CO1.[F-]  56.7 ± 0.5
O=C(C[O-])CCF>>C=CC(=O)C[O-].F  58.6 ± 0.5
CC(=O)C([O-])c1ccc(N)cc1>>C=C([O-])C(O)c1ccc(N)cc1  17.1 ± 0.8
CC(=O)C([O-])c1ccc(N)cc1>>C/C([O-])=C(\O)c1ccc(N)cc1  40.9 ± 0.9
CC(=O)C([O-])c1ccc(N)cc1>>COC([C-]=O)c1ccc(N)cc1  75.0 ± 0.9